Loss of carbon monoxide, calculated (electronic energies, gas phase; reactants and products apart; closed-shell steps only; from a machine-learned potential)

barrier, reaction energy in kcal/mol
CC(=O)OC(Cl)Cl>>COC(Cl)Cl.[C-]#[O+]  103.5 ± 0.5  +24.0 ± 0.5
C=C1OC(=O)C1C>>CC1CC1=O.[C-]#[O+]  63.2 ± 0.3  +26.9 ± 0.3
O=C1OO1.O=C=C1CC=N1>>O=C1CC=N1.O=C=O.[C-]#[O+]  4.9 ± 2.1  -122.2 ± 0.7
O=C1BOCC(=O)C1>>O=C1CBOC1.[C-]#[O+]  25.9 ± 0.6  -5.4 ± 0.6
CC(C)(C)C1CSC1=O>>CC(C)(C)/C=C/S.[C-]#[O+]  69.3 ± 0.7  +20.1 ± 0.6
O=C1BOCC(=O)C1>>C=C1COBO1.[C-]#[O+]  34.8 ± 0.6  -24.2 ± 0.6
COCCC(=S)C=O>>COCC[C]S.[C-]#[O+]  62.3 ± 0.6  +49.0 ± 0.6
CC1=CCOC(=O)C1>>CC1=CCOC1.[C-]#[O+]  99.6 ± 0.3  +23.6 ± 0.3
C=NC(C(=O)Cl)C1(C)CC1>>CC1(/C=N/CCl)CC1.[C-]#[O+]  45.2 ± 0.7  +5.2 ± 0.7
COCC[SiH](OC)C(C)=O>>COCC[SiH](C)OC.[C-]#[O+]  53.4 ± 0.7  -2.7 ± 0.7
C/C(CBr)=C(\C)OC(=O)[SiH3]>>C/C(CBr)=C(\C)O[SiH3].[C-]#[O+]  27.8 ± 0.7  -16.1 ± 0.7